[R]C=O with phosphaethene ([2+2] cycloaddition): computed barriers for 6 substituents R (gas phase, electronic energies; relative to separate molecules; closed-shell steps only; lowest routes found; machine-learned potential)

R = fluoro: C=P.O=CF → FC1OCP1

barrier, kJ/mol
C=P.O=CCCl → ClCC1OCP1: 171 ± 9
C=O.C=P → C1OCP1: 171 ± 8
C=P.O=CC(F)(F)F → FC(F)(F)C1OCP1: 171 ± 2
C=P.O=CC(F)F → FC(F)C1OCP1: 176 ± 2
C=P.O=CCF → FCC1OCP1: 190 ± 2
C=P.O=CF → FC1OCP1: 236 ± 2